Dissociation, calculated reaction energy (gas phase, electronic energies; products in contact; closed-shell steps only; machine-learned potential)

(reaction energy; kcal/mol)
C/C(CBr)=C(\N)NN>>C=C(C)/C(N)=[NH+]/N.[Br-]  -10 ± 1
C#CC(Cl)(NCN)SC>>C#C/C(=[NH+]\CN)SC.[Cl-]  -5 ± 1
C/C=C\ON(C)SC>>C/C=C\[O-].C/N=[S+]/C  15 ± 2
CCO[C@@H](C)[C@](C)(Cl)NC>>CCOC(C)/C(C)=[NH+]/C.[Cl-]  5 ± 1
CCSC(S)Br>>CC/[S+]=C/S.[Br-]  28 ± 1
C=C=COC(=S)C(C)(C)F>>C=C=C[O-].CC(C)(F)C#[S+]  67 ± 2